Computed reactions, easiest found (gas phase, electronic energies; products apart)

reaction, barrier, reaction energy (kJ/mol)
OC#CC1=NCCCO1 -> O=C=C=C1NCCCO1 | 126 ± 3 | -101 ± 3
OC#CC1=NCCCO1 -> O=C=C=C=NCCCO | 204 ± 3 | -45 ± 3
OC#CC1=NCCCO1 -> C=C.C=NC(=O)C#CO | 214 ± 3 | +133 ± 3
OC#CC1=NCCCO1 -> O=C=CC1=NCCCO1 | 256 ± 3 | -153 ± 3
OC#CC1=NCCCO1 -> C=CC/N=C(\O)C#CO | 333 ± 3 | +54 ± 3
C[C@@H]1CS[C@](C)(F)C(=O)[C@H]1C -> C=C1SC[C@@H](C)[C@H](C)C1=O.F | 224 ± 3 | +70 ± 3
C[C@@H]1CS[C@](C)(F)C(=O)[C@H]1C -> CC1=C(O)[C@@](C)(F)SC[C@H]1C | 313 ± 3 | +48 ± 3
C[C@@H]1CS[C@](C)(F)C(=O)[C@H]1C -> C/C=C(\C)CSC(C)(F)C=O | 319 ± 3 | +112 ± 3
C[C@@H]1CS[C@](C)(F)C(=O)[C@H]1C -> C[C@@H]1CSC[C@H](F)C(=O)[C@H]1C | 463 ± 3 | +36 ± 3
CC1=C(C(=O)N=S)C1 -> CC12CC1=C([O-])N=[S+]2 | 79 ± 9 | -32 ± 9
CC1=C(C(=O)N=S)C1 -> CC1=CC12[SH+]N=C2[O-] | 109 ± 9 | +7 ± 9